Isomers by computed energy, kcal/mol (gas phase, no zero-point energy; best shapes found; machine-learned potential, ±0.6 kcal/mol)

| isomer | energy |
|---|---|
| C=CC(=C=O)[SiH](C)C | 0.0 |
| CC1C(=C=O)[Si]1(C)C | 13.0 |
| CC1=C(C=O)[Si]1(C)C | 19.5 |
| CC(=C=C=O)[SiH](C)C | 21.6 |
| CC1=C=C(O)C[SiH]1C | 42.3 |
| CC#C[C]O[SiH](C)C | 52.9 |